Calculated reactions (gas phase, electronic energies; relative to separate molecules; ±0.04 eV)

CN(C)[CH:4]=[CH2:3].CSC(=O)[CH2:1]C=[O:2] → CSC(=O)/[CH:1]=C/[O:2][CH2:3][CH2:4]N(C)C (addition): broken C1–H5; formed O2–C3, H5–C4; Ea = 1.98 eV; ΔE = -0.33 eV

CN(C)[CH:4]=[CH2:3].CSC([CH2:1]C=O)=[O:2] → CS/C(=[CH:1]/C=O)[O:2][CH2:3][CH2:4]N(C)C (addition): broken C1–H5; formed O2–C3, H5–C4; Ea = 2.11 eV; ΔE = +0.21 eV

CN(C)[CH:4]=[CH2:3].O=CCC(=O)[S:1][CH3:2] → CN(C)[CH:4]([S:1]C(=O)CC=O)[CH2:3][CH3:2] (two become one): broken S1–C2; formed S1–C4, C2–C3; Ea = 3.14 eV; ΔE = -0.89 eV